Computed reactions, easiest found (electronic energies, gas phase; relative to the pair in contact; products in contact; closed-shell steps only)

reaction, barrier, reaction energy (kcal/mol)
CC(=C=O)c1ccc(Cl)cc1.[Br-]>>C/C(=C(\[O-])Br)c1ccc(Cl)cc1,9.4 ± 0.8,6.2 ± 0.8
CC(=C=O)c1ccc(Cl)cc1.[Br-]>>CBr.[O-]C#Cc1ccc(Cl)cc1,47.1 ± 0.9,38.4 ± 0.9
CC(=C=O)c1ccc(Cl)cc1.[Br-]>>CC#C[O-].Clc1ccc(Br)cc1,72.5 ± 0.9,57.7 ± 1.0
CC(=C=O)P(C)C.[Br-]>>C/C([O-])=C(/C)P(C)Br,38.4 ± 0.6,-8.6 ± 0.6
CC(=C=O)P(C)C.[Br-]>>C/C(Br)=C(/[O-])P(C)C,48.5 ± 0.6,24.1 ± 0.7
CC(=C=O)P(C)C.[Br-]>>C/P=C(/C)[C-]=O.CBr,57.9 ± 0.6,56.9 ± 0.6
CC(=C=O)P(C)C.[Br-]>>CC#C[O-].CP(C)Br,62.0 ± 0.6,34.0 ± 0.7
CC(=C=O)P(C)C.[Br-]>>C/C(Br)=C(\[O-])P(C)C,64.4 ± 2.1,26.0 ± 0.7
O=C=CCc1ccc(C(F)(F)F)cc1.[Br-]>>C#C[O-].FC(F)(F)c1ccc(CBr)cc1,82.8 ± 2.3,47.3 ± 1.1
CSCC=C=O.[Br-]>>CBr.O=C=CC[S-],40.5 ± 0.5,36.1 ± 0.6
CSCC=C=O.[Br-]>>C[S-].O=C=CCBr,42.8 ± 0.6,36.6 ± 0.6